Loss of hydrogen cyanide: 6 computed examples (gas phase, electronic energies; products apart; closed-shell steps only; machine-learned potential, ±3 kJ/mol)

reaction energy, barrier in kJ/mol
CNCC(=O)CC=N | C#N.CNCC(C)=O | 30 | 405
C[C@]1(C=O)CC[C@H](C=N)S1 | C#N.CC1(C=O)CCCS1 | 41 | 426
C=NN1SCSC1=O | C#N.OC1=NSCS1 | -45 | 160
C=NC1(C(C)=S)COC1=O | C#N.CC(=S)C1=C(O)OC1 | 62 | 256
C=CC(C)(N=C)C(=O)C=S | C#N.C=C/C(C)=C(/O)C=S | -40 | 175
C=C(OC)N(C#CC)C=N | C#N.C=C(N=C=CC)OC | 7 | 181